[R]c1ccccn1 with hydroxyborane (addition): computed barriers for 10 substituents R (gas phase, electronic energies; relative to separate molecules; lowest routes found; ±0.8 kcal/mol)

R = methoxymethyl: BO.COCc1ccccn1 → COCC1=NCC=CC1BO

| R | barrier relative to R = H (kcal/mol) | reaction energy (kcal/mol) |
|---|---|---|
| trifluoromethoxy | -1.6 | -5.5 |
| bromo | -1.0 | -3.5 |
| methoxymethyl | -0.5 | -2.0 |
| isopropyl | -0.5 | -1.5 |
| ethyl | -0.3 | -1.2 |
| propynyl | -0.2 | -1.5 |
| dimethylphosphino | 0.0 | -1.6 |
| H | 0.0 | 0.2 |
| ethynyl | 0.2 | -0.6 |
| trifluoromethyl | 0.8 | -1.5 |
(R = H: 38.8 kcal/mol)